Calculated relative energies of isomers, kcal/mol (electronic energies, gas phase; best shapes found; from a machine-learned potential, ±0.5 kcal/mol)

N#C/C(F)=C1\CS1  0
FCN=C=C=C=S  10
[C-]#[N+]CC(F)=C=S  24
FC(=C=S)C1=NC1  38
F/C(C=S)=C1C=N/1  39
FC(=C=S)C1=CN1  71
F/C([C]S)=C1C=N/1  76